[R]C(O)C(=O)CCF ([1,3] hydrogen shift): calculated barriers for 5 substituents R (gas phase, electronic energies; closed-shell steps only; lowest routes found; machine-learned potential, ±0.03 eV)

R = amino: NC(O)C(=O)CCF → N/C(O)=C(\O)CCF

R,barrier / eV,reaction energy / eV
cyano,2.92,0.19
methylthio,3.10,0.40
H,3.13,0.53
ethyl,3.28,0.49
amino,3.44,0.37